Loss of propene, calculated reaction energy (gas phase, no zero-point energy; products apart; closed-shell steps only; ±0.5 kcal/mol)

(reaction energy; kcal/mol)
CCCO/C(C)=C(/C)N(C)[SiH3]>>C=CC.CC(=O)C(C)N(C)[SiH3]  6.7
C=CCC1(C)N[SiH2]NO1>>C=CC.CC1=N[SiH2]NO1  8.4
CCCO[N+](=O)[O-]>>C=CC.O=[N+]([O-])O  17.4
C=CCC(C)C#N>>C=CC.C=CC#N  25.2
C=CCC(C)(Cl)SC>>C=C(Cl)SC.C=CC  26.5
CC(C#N)CCl>>C=CC.N#CCl  37.4